Computed reactions, easiest found (gas phase, no zero-point energy; products apart)

From NO[C@@]1(O)N[C@@H](N)O1
  N=CN.NOC(=O)O   barrier 1.08 ± 0.03 eV, energy change -0.57 ± 0.02 eV  (retro-[2+2] cycloaddition)
  N=C(O)ON.NC=O   barrier 1.37 ± 0.02 eV, energy change -0.41 ± 0.02 eV  (retro-[2+2] cycloaddition)
  NOC(=O)NC(N)O   barrier 2.20 ± 0.02 eV, energy change -1.23 ± 0.03 eV

---

From C=N[SiH2]/C(C)=N/C
  C=N/[SiH]=C(\C)NC   barrier 2.18 ± 0.02 eV, energy change 0.80 ± 0.02 eV  ([1,3] hydrogen shift)
  C=C1[SiH2]NCN1C   barrier 2.46 ± 0.02 eV, energy change -0.59 ± 0.02 eV
  C=N[Si@@H]1[C@H](C)N1C   barrier 3.24 ± 0.09 eV, energy change 0.12 ± 0.02 eV